Calculated reactions, lowest barriers found (electronic energies, gas phase; relative to separate molecules; products apart, ions in contact; closed-shell steps only)

reaction, barrier, reaction energy (eV)
N=C1C=CO1.NCN1CC1Cl>>C=[N+](CN)[C@H](Cl)[C@@H]1C=C([NH-])O1,2.96 ± 0.09,0.77 ± 0.09
CCC1=C(Br)ON1.NCN>>CCC1=C([NH2+]CN)ON1.[Br-],1.50 ± 0.03,-0.77 ± 0.03
C=COC(/C=C/P(C)C)CF>>CP(C)C(/C=C/CF)CC=O,1.32 ± 0.03,-0.72 ± 0.03
C=COC(/C=C/P(C)C)CF>>CP(C)C(/C=C\CF)CC=O,1.57 ± 0.03,-0.66 ± 0.03
C=COC(/C=C/P(C)C)CF>>CC=O.CP(C)/C=C/C=C\F,2.03 ± 0.03,0.03 ± 0.03
C=COC(/C=C/P(C)C)CF>>CC=O.CP(C)/C=C/C=C/F,2.07 ± 0.03,0.04 ± 0.03
C=COC(/C=C/P(C)C)CF>>CC=O.CP(C)C=C=CCF,2.52 ± 0.03,0.64 ± 0.03
C=COC(/C=C/P(C)C)CF>>CP(C)C1C=C(CF)OCC1,2.90 ± 0.03,-1.03 ± 0.03
C=COC(/C=C/P(C)C)CF>>C=COC(=C)/C=C/P(C)C.F,2.91 ± 0.03,0.19 ± 0.03
CC1(C)CSNC1(C)C>>C=C(C)C.CC(C)=[NH+][S-],2.02 ± 0.03,1.43 ± 0.03
CC1(C)CSNC1(C)C>>CC(C)(N)C(C)(C)C=S,3.14 ± 0.03,0.35 ± 0.03
CC1(C)CSNC1(C)C>>C.CC1=NSCC1(C)C,3.65 ± 0.09,0.26 ± 0.03
CC1(C)CSNC1(C)C>>CC(C)=NSCC(C)C,4.32 ± 0.03,0.24 ± 0.03